Computed activation energies (gas phase, electronic energies; from a machine-learned potential, ±0.7 kcal/mol)

From CC1(N=O)CO/C1=N\O

| product | barrier (kcal/mol) |
|---|---|
| CC(C#[N+][O-])(CO)N=O | 52.8 |
| C=C(C)N=O.O=C=NO | 57.0 |